Easiest reactions found, calculated (electronic energies, gas phase; reactants and products apart; closed-shell steps only)

product, barrier, reaction energy (kcal/mol)

CN(N)CSCO
C=O.CN(N)CS	57.6 ± 0.5	19.8 ± 0.5  (loss of formaldehyde)
CN(CS)NCO	67.4 ± 0.5	2.5 ± 0.5
C/N=C\SCO.N	69.1 ± 0.5	-10.8 ± 0.5  (loss of ammonia)

---

C#C[C@@H]1CNPC[C@](C)(F)S1
C[C@]1(F)CP2C=C[C@H](CN2)S1	55.2 ± 2.1	-36.3 ± 0.8
CC1(F)CPN2C[C-]3C(C2)[S+]31	82.4 ± 2.1	32.7 ± 0.8

---

C=NC1(S)CC1.OC1=C([SiH3])C1
OC1=CC1([SiH3])CNC1(S)CC1	26.6 ± 0.8	-10.3 ± 0.8  (addition)
OC1(CNC2(S)CC2)C=C1[SiH3]	29.3 ± 0.8	-22.6 ± 0.8  (addition)

---

C#CC1=C(CN)ON1
C#CC(=N)C(=O)CN	20.9 ± 2.1	-56.9 ± 0.6  (ring opening)
C=C=C1NO/C1=C\N	51.6 ± 0.6	-1.9 ± 0.6  ([1,5] hydrogen shift)